Calculated relative energies of isomers, kcal/mol (gas phase, electronic energies; best shapes found; ±0.7 kcal/mol)

COC(=O)C[C@@H](C)[C@H](C)F < CO[C@H]1C[C@@H](C)[C@@H](F)CO1 < COC[C@H](F)[C@H](C)CC=O < CO/C=C\[C@@H](C)[C@@H](F)CO
0, 20, 29, 38